Addition: 25 computed examples (gas phase, no zero-point energy; relative to separate molecules; closed-shell steps only; from a machine-learned potential)

(reaction energy, barrier; kJ/mol)
- C#CCC1=CC(=O)C=CC1=O.C=CO → C#CCC1=CC(O)(CC=O)C=CC1=O: -83 ± 2, 57 ± 3
- C=CO.NCC1=CC(=O)C=CC1=O → NCC1=CC(O)(CC=O)C=CC1=O: -75 ± 4, 66 ± 4
- C=P.O=C1C=CC(=O)C(S)=C1 → O=C1C=CC(=O)C(CP)C1=S: -61 ± 3, 77 ± 3
- C=P.O=C1C=CC(=O)C(OC(F)(F)F)=C1 → C=PC1CC(=O)C=C(OC(F)(F)F)C1=O: -96 ± 4, 110 ± 4
- CC1=CC(=O)C=CC1=O.NN → CC1=CC(=O)C=CC1(O)NN: -37 ± 3, 139 ± 3
- CP(C)C1=CC(=O)C=CC1=O.CS → CSC1(O)C=CC(=O)C(P(C)C)=C1: -39 ± 4, 144 ± 4
- CC1=CC(=O)C=CC1=O.CO → COC1(O)C=CC(=O)C(C)=C1: -19 ± 2, 152 ± 2
- O=C1C=CC(=O)C(CCl)=C1.O=CO → O=COC1(CCl)CC(=O)C=CC1=O: -27 ± 4, 153 ± 4
- CNC.N#CC1=CC(=O)C=CC1=O → CN(C)C1(C#N)CC(=O)C=CC1=O: -65 ± 4, 155 ± 4
- N.NCC1=CC(=O)C=CC1=O → NCC1=CC(=O)C=CC1(N)O: -28 ± 3, 157 ± 3
- CNC.O=C1C=CC(=O)C(CC(=O)O)=C1 → CN(C)C1(CC(=O)O)CC(=O)C=CC1=O: -54 ± 4, 160 ± 4
- O=C1C=CC(=O)C(CO)=C1.[SiH4] → O=C1C=CC(O[SiH3])C=C1CO: -147 ± 3, 166 ± 3
- Br.CC(C)(C)C1=CC(=O)C=CC1=O → CC(C)(C)C1=CC(=O)CC(Br)C1=O: -61 ± 4, 167 ± 4
- Br.C#CCC1=CC(=O)C=CC1=O → C#CCC1(Br)CC(=O)C=CC1=O: -62 ± 4, 169 ± 4
- Br.C=CC1=CC(=O)C=CC1=O → C=CC1=CC(=O)C(Br)CC1=O: -59 ± 3, 171 ± 3
- C[Si](C)(C)C1=CC(=O)C=CC1=O.NN → C[Si](C)(C)C1=CC(=O)CC(NN)C1=O: -78 ± 4, 173 ± 4
- O=C1C=CC(=O)C(C(F)F)=C1.O=CO → O=COC1(C(F)F)CC(=O)C=CC1=O: -29 ± 4, 177 ± 4
- Br.CC(C)C1=CC(=O)C=CC1=O → CC(C)[C@H]1C(=O)C=CC(=O)[C@@H]1Br: -41 ± 4, 180 ± 4
- Br.C=CC1=CC(=O)C=CC1=O → C=C[C@H]1C(=O)C=CC(=O)[C@@H]1Br: -38 ± 3, 187 ± 3
- C=C1PC(=C)S1.C=CCC#CS → C=C1SC(=C)P1CCCC#CS: -133 ± 4, 218 ± 4
- N#CCC1=CC(=O)C=CC1=O.S → N#CCC1=CC(=O)C(S)CC1=O: -58 ± 4, 220 ± 4
- F.O=C1C=CC(=O)C(CF)=C1 → O=C1C=CC(=O)[C@H](CF)[C@H]1F: -14 ± 3, 237 ± 3
- NN.O=C1C=CC(=O)C=C1 → NNC1C=C(O)C=CC1=O: -34 ± 3, 245 ± 3
- O=CC1=CC(=O)C=CC1=O.[SiH4] → O=CC1=CC(O[SiH3])=CCC1=O: -176 ± 3, 259 ± 3
- C=CO.O=C1C=CC(=O)C(C(F)(F)F)=C1 → O=C1C=CC(O)=CC1(/C=C\O)C(F)(F)F: -52 ± 4, 323 ± 4